[R]C=CO with hydrogen sulfide (addition): computed barriers against R (gas phase, no zero-point energy; relative to separate molecules; closed-shell steps only; lowest routes found; from a machine-learned potential)

R = fluoro: O/C=C\F.S → OCC(F)S

| R | barrier (kJ/mol) | reaction energy (kJ/mol) |
|---|---|---|
| benzyl | 229 ± 3 | -80 ± 3 |
| H | 232 ± 2 | -76 ± 1 |
| trimethylsilyl | 242 ± 9 | -68 ± 2 |
| fluoro | 245 ± 2 | -87 ± 2 |
| methoxymethyl | 254 ± 2 | -70 ± 2 |
| acetyl | 269 ± 9 | -32 ± 2 |